Computed reactions, easiest found (gas phase, electronic energies; relative to separate molecules; products apart, ions in contact; closed-shell steps only)

CC(=O)OC(=O)CC(=O)O.c1cc[nH]c1
  CC(=O)OC(=O)CC(=O)OC1CC=CN1   barrier 31.3 ± 1.1 kcal/mol, ΔE 7.3 ± 1.1 kcal/mol  (addition)

---

CC#C[C@@H]1O[C@H]1[C@](C)(Cl)CC
  C=C(CC)[C@@H]1O[C@H]1C#CC.Cl   barrier 51.1 ± 0.8 kcal/mol, ΔE 19.6 ± 0.8 kcal/mol  (loss of hydrogen chloride)
  CC#C[C@@H]1O[C@H]1/C(C)=C/C.Cl   barrier 52.0 ± 0.8 kcal/mol, ΔE 18.3 ± 0.8 kcal/mol  (loss of hydrogen chloride)
  CC#CCC(=O)C(C)(Cl)CC   barrier 52.0 ± 2.1 kcal/mol, ΔE -24.2 ± 0.8 kcal/mol
  CC#C[C@H](C=O)[C@](C)(Cl)CC   barrier 57.8 ± 2.1 kcal/mol, ΔE -19.6 ± 0.8 kcal/mol
  CC#CC(=O)CC(C)(Cl)CC   barrier 70.2 ± 2.2 kcal/mol, ΔE -24.6 ± 0.8 kcal/mol
  CC=C=CC(=O)C(C)(Cl)CC   barrier 85.6 ± 0.8 kcal/mol, ΔE -24.5 ± 0.8 kcal/mol

---

C=C(F)N(C)O.N=CC1(O)CO1
  CN(O)[C@@](C)(F)/N=C/[C@]1(O)CO1   barrier 52.9 ± 0.8 kcal/mol, ΔE -28.9 ± 0.8 kcal/mol  (addition)

---

BC1=C(C)CO1
  C=C(C)C1=[O+][BH2-]1   barrier 31.9 ± 0.4 kcal/mol, ΔE -19.0 ± 0.4 kcal/mol  ([1,4] shift of a group)
  [BH2-]=C1[O+]=CC1C   barrier 46.2 ± 0.4 kcal/mol, ΔE 30.4 ± 0.5 kcal/mol  ([1,2] hydrogen shift)
  BC#CC.C=O   barrier 71.6 ± 0.6 kcal/mol, ΔE 13.8 ± 0.4 kcal/mol  (retro-[2+2] cycloaddition)

---

Br.CC(=O)OC(=O)CP(C)C
  CC(=O)OC(O)(Br)CP(C)C   barrier 22.5 ± 0.8 kcal/mol, ΔE -5.6 ± 0.8 kcal/mol  (addition)
  CP(C)CC(=O)OC(C)(O)Br   barrier 22.6 ± 0.8 kcal/mol, ΔE -6.9 ± 0.8 kcal/mol  (addition)

---

C1=CCC=C1.CC(=O)OC(=O)CN
  CC(=O)OC(=O)[C@@H](N)[C@@H]1C=CCC1   barrier 39.7 ± 2.2 kcal/mol, ΔE -20.9 ± 0.9 kcal/mol  (addition)

---

C1=CCC=C1.COc1ccc(CF)cc1
  COC1=CC=C(CF)C(C2C=CC=C2)C1   barrier 44.4 ± 1.1 kcal/mol, ΔE 6.6 ± 1.1 kcal/mol  (addition)

---

CC(=O)NCC(=O)OC(C)=O.O=[O+][O-]
  CC(=O)/[NH+]=C/C(=O)OC(C)=O.[O-]OO   barrier 16.0 ± 2.2 kcal/mol, ΔE -6.5 ± 2.2 kcal/mol  (hydrogen transfer between molecules)

---

CC(=O)OC(=O)CC#N.CCO
  CC#N.CCOC(=O)OC(C)=O   barrier 65.7 ± 0.8 kcal/mol, ΔE -10.4 ± 0.8 kcal/mol

---

O/N=C\C1C=C1CCl
  O=N[C@@H]1[C@H]2C[C@]21CCl   barrier 50.6 ± 0.6 kcal/mol, ΔE 7.8 ± 0.6 kcal/mol
  C=C(/C=C/N=O)CCl   barrier 53.0 ± 0.6 kcal/mol, ΔE -20.5 ± 2.1 kcal/mol
  O=N/C=C/C=C/CCl   barrier 54.5 ± 0.6 kcal/mol, ΔE -21.2 ± 2.1 kcal/mol
  ON/C=C/C=C=CCl   barrier 59.3 ± 0.6 kcal/mol, ΔE -6.0 ± 0.6 kcal/mol

---

BO.FCCCl
  OBC(Cl)CF.[H][H]   barrier 44.9 ± 0.4 kcal/mol, ΔE 0.6 ± 0.4 kcal/mol
  CCCl.OBF   barrier 52.1 ± 0.5 kcal/mol, ΔE -57.7 ± 0.4 kcal/mol

---

CC(=O)OC(=O)CC(F)F.[SiH4]
  CC(=O)O[SiH3].O=CCC(F)F   barrier 32.8 ± 0.8 kcal/mol, ΔE -24.7 ± 0.8 kcal/mol
  CC=O.O=C(CC(F)F)O[SiH3]   barrier 40.8 ± 0.8 kcal/mol, ΔE -24.8 ± 0.8 kcal/mol
  CC(O[SiH3])OC(=O)CC(F)F   barrier 42.8 ± 0.8 kcal/mol, ΔE -37.4 ± 0.8 kcal/mol  (addition)